Loss of water, calculated (gas phase, no zero-point energy; products apart; closed-shell steps only; from a machine-learned potential)

reaction energy in eV
CC(=O)N/C=C\C(N)O | CC(=O)/N=C/C=C\N.O | 0.47 ± 0.03
CO/C=C/C(O)S | CO/C=C/C=S.O | 0.19 ± 0.02
CC(=O)N/C=C\CO | C=C/C=N/C(C)=O.O | 0.76 ± 0.02
N/C=C1/NSN(O)C1CO | N/C=C1/NSN=C1CO.O | -1.46 ± 0.03
CC[C@]1(O)CC[C@H](Cl)[C@H]1S | CCC1=CC[C@H](Cl)[C@H]1S.O | 0.56 ± 0.03
CNOC(O)(CF)ON | CNO/C(=C\F)ON.O | 1.40 ± 0.03
O[C@H](/C=C/[C@H]1CO1)C1CCC1 | C(/C=C/C1CO1)=C1CCC1.O | 0.39 ± 0.02
C=CC(O)/C=C\c1ccco1 | C=C=C/C=C\c1ccco1.O | 0.78 ± 0.02
OC/C=C/CO | C=C=CCO.O | 0.96 ± 0.01
C=C/C=C/C(O)C#CC | C=CC=C=CC#CC.O | 0.90 ± 0.02
C[Si](C)(C)/C=C/C(O)CC(=O)O | C[Si](C)(C)C=C=CCC(=O)O.O | 1.01 ± 0.04
C=CC(O)CCO | C=C=CCCO.O | 1.00 ± 0.01
CC(=O)N/C=C/C(O)C(F)(F)F | CC(=O)NC=C=CC(F)(F)F.O | 1.22 ± 0.04
C/C=C\C(O)OC(F)(F)F | CC=C=COC(F)(F)F.O | 1.39 ± 0.03
CP(C)/C=C/C(O)C(F)F | CP(C)/C=C/C=C(F)F.O | 0.56 ± 0.03